Calculated reaction path (electronic energies, gas phase; from a machine-learned potential, ±2 kJ/mol)

O=C1OC2=C(C2)C1=O → O=C=C1CC1=O.[C-]#[O+] (retro-[4+1] cycloaddition)

Reactant (Å):
O -2.07 1.60 -1.24
C -1.20 1.02 -0.70
O 0.17 1.22 -1.00
C 0.81 0.48 -0.06
C 0.14 -0.21 0.86
C 1.39 -0.85 0.20
C -1.26 -0.10 0.42
O -2.26 -0.69 0.69
H 1.26 -1.65 -0.53
H 2.28 -0.91 0.79

Transition state (Å), 38 kJ/mol above it:
O -1.71 2.09 -1.17
C -1.16 1.24 -0.64
O 0.60 1.55 -0.03
C 0.71 0.39 0.44
C -0.15 -0.65 0.56
C 1.38 -0.93 0.54
C -1.23 -0.49 -0.30
O -2.13 -1.04 -0.85
H 1.85 -1.34 -0.34
H 1.80 -1.23 1.49

Product (Å), at -116 kJ/mol:
O -1.87 3.00 -1.18
C -1.83 1.90 -0.90
O 1.03 1.55 0.19
C 0.89 0.36 0.23
C 0.00 -0.74 0.07
C 1.46 -0.98 0.48
C -1.20 -1.20 -0.11
O -2.27 -1.59 -0.29
H 2.11 -1.41 -0.28
H 1.64 -1.29 1.50

Changing bonds at start, saddle and product (Å; atoms numbered as listed): C2–O3 1.42, 1.89, 3.08; C2–C7 1.59, 1.77, 3.26


C[C@@H](N)N1N[C@@H]1S → CC(N)[NH+]1NC1[S-] ([1,3] hydrogen shift)

Reactant (Å):
C 0.27 -1.92 -0.13
C -0.43 -0.62 0.19
N -0.89 -0.63 1.55
N 0.52 0.49 -0.03
N 0.61 0.91 -1.47
C -0.10 1.70 -0.49
S 0.53 3.28 0.01
H -0.41 -2.75 -0.01
H 0.65 -1.91 -1.15
H 1.12 -2.06 0.54
H -1.30 -0.48 -0.47
H -0.11 -0.76 2.18
H -1.32 0.26 1.80
H -0.08 0.37 -1.99
H -1.19 1.71 -0.54
H 1.81 2.88 -0.04

Transition state (Å), 141 kJ/mol above it:
C 0.56 -1.77 -0.02
C -0.36 -0.59 0.22
N -0.75 -0.51 1.59
N 0.33 0.65 -0.21
N 0.40 0.99 -1.66
C -0.35 1.84 -0.72
S 0.58 3.15 -0.01
H 0.05 -2.69 0.24
H 0.88 -1.81 -1.06
H 1.45 -1.67 0.60
H -1.26 -0.67 -0.40
H 0.06 -0.48 2.20
H -1.31 0.32 1.77
H -0.27 0.35 -2.10
H -1.43 1.82 -0.78
H 1.12 1.54 0.29

Product (Å), at 69 kJ/mol:
C 0.48 -1.77 -0.05
C -0.36 -0.55 0.24
N -0.71 -0.47 1.62
N 0.37 0.67 -0.19
N 0.47 1.05 -1.60
C -0.29 1.96 -0.70
S 0.31 3.46 -0.20
H -0.10 -2.67 0.17
H 0.80 -1.80 -1.09
H 1.37 -1.77 0.58
H -1.26 -0.54 -0.36
H 0.09 -0.58 2.23
H -1.19 0.39 1.85
H -0.18 0.43 -2.08
H -1.36 1.77 -0.74
H 1.25 0.89 0.28

Changing bonds at start, saddle and product (Å; atoms numbered as listed): S7–H16 1.34, 1.72, 2.78; N4–H16 2.72, 1.29, 1.02


CP(C)[C@@H]1CC[C@@H]1F → CP(C)C1C=CC1.F (loss of hydrogen fluoride)

Reactant (Å):
C 1.99 0.74 1.20
C 0.70 1.53 0.84
C -0.03 0.18 0.61
C 1.07 -0.45 1.48
P 0.04 -0.32 -1.16
C -1.36 0.71 -1.75
C -0.82 -1.94 -1.06
F 1.54 -1.70 1.12
H 2.58 0.54 0.31
H 2.62 1.10 2.00
H 0.30 2.07 1.70
H 0.76 2.21 -0.01
H -1.05 0.09 0.99
H 0.78 -0.51 2.53
H -1.59 0.45 -2.78
H -2.25 0.56 -1.14
H -1.08 1.76 -1.72
H -1.06 -2.28 -2.07
H -1.73 -1.87 -0.47
H -0.15 -2.67 -0.60

Transition state (Å), 272 kJ/mol above it:
C 1.86 0.78 1.51
C 0.94 1.69 0.68
C 0.03 0.43 0.49
C 0.95 -0.29 1.43
P -0.13 -0.22 -1.24
C -1.73 0.60 -1.64
C -0.74 -1.90 -0.85
F 2.18 -1.30 0.24
H 2.40 -0.05 0.71
H 2.55 1.02 2.31
H 0.45 2.47 1.26
H 1.37 2.11 -0.22
H -0.96 0.53 0.94
H 0.80 -1.20 2.00
H -2.05 0.27 -2.63
H -2.51 0.36 -0.92
H -1.58 1.68 -1.68
H -1.10 -2.37 -1.77
H -1.56 -1.89 -0.12
H 0.09 -2.49 -0.46

Product (Å), at 62 kJ/mol:
C 1.73 0.83 1.56
C 0.74 1.66 0.77
C -0.11 0.35 0.66
C 0.99 -0.29 1.49
P -0.23 -0.29 -1.06
C -1.64 0.73 -1.65
C -1.11 -1.86 -0.72
F 3.60 -1.16 -0.06
H 2.84 -0.69 0.16
H 2.68 1.06 2.01
H 0.26 2.46 1.34
H 1.10 2.06 -0.18
H -1.09 0.40 1.13
H 1.11 -1.29 1.88
H -1.94 0.40 -2.64
H -2.49 0.66 -0.97
H -1.33 1.77 -1.72
H -1.42 -2.32 -1.66
H -2.00 -1.71 -0.10
H -0.44 -2.56 -0.22

Bond lengths, start to saddle to product (Å; atoms in order): C1–H9 1.09, 1.28, 2.34; C4–F8 1.38, 1.99, 3.17; F8–H9 2.61, 1.35, 0.92